Isomers by computed energy, kcal/mol (gas phase, electronic energies; best shapes found; ±0.6 kcal/mol)

CN1C(=O)NCCC1Br < C=NC(=O)N(C)C(C)Br < C=C[NH+](C)C([O-])(Br)N=C
0.0, 25.5, 65.1

---

CCC(=O)N(C)C(O)O < CCC(O)(C=O)N(C)O < CC[C@@]1(O)[C@H](O)ON1C < CC[C@@]1(N(C)O)O[C@@H]1O
0.0, 52.1, 60.0, 68.2